[R]C1C(=O)NC1CCl (retro-[2+2] cycloaddition): computed barriers against R (gas phase, no zero-point energy; products apart; closed-shell steps only; lowest routes found; from a machine-learned potential, ±0.03 eV)

R = trifluoromethyl: O=C1N[C@H](CCl)[C@H]1C(F)(F)F → N=CCCl.O=C=CC(F)(F)F

barrier relative to R = H, reaction energy (eV)
R = H, 0.00, 1.56
R = cyclobutyl, 0.47, 1.67
R = hydroxy, 0.48, 2.16
R = trifluoromethyl, 0.56, 1.65
R = allyl, 0.64, 1.71
(R = H: 2.41 eV)